Easiest reactions found, calculated (gas phase, electronic energies; machine-learned potential, ±0.5 kcal/mol)

{"reactant": "O[C@H]1[C@H]2CS[C@@H]12", "reactions_kcal_mol": [{"product": "OC1C=CCS1", "barrier": 40, "reaction_energy": -29}, {"product": "O=CC1CCS1", "barrier": 74, "reaction_energy": -20}]}